[3+2] cycloaddition, calculated (electronic energies, gas phase; relative to separate molecules; closed-shell steps only)

reaction energy, barrier in kcal/mol
- C=[O+][O-].N=CCS → SCC1NCOO1: -60.8 ± 0.5, -7.2 ± 0.5
- C=[O+][O-].CC=N → CC1NCOO1: -60.0 ± 0.4, -5.0 ± 0.4
- C#[N+][O-].N=CCc1ccncc1 → C1=NOC(Cc2ccncc2)N1: -42.7 ± 0.8, 9.4 ± 0.8
- C=[N+](C)[O-].CSCC=N → CSCC1NCN(C)O1: -25.6 ± 0.6, 11.7 ± 0.6
- C#[N+][O-].CSC(C)=N → CSC1(C)NC=NO1: -37.5 ± 0.6, 13.6 ± 0.6
- C=[N+](C)[O-].N=CC[SiH3] → CN1CNC(C[SiH3])O1: -24.1 ± 0.6, 14.5 ± 0.6
- C#[N+][O-].N=CCCO → OCCC1NC=NO1: -40.2 ± 0.6, 15.5 ± 0.6
- C=[N+]=[N-].N=CCS → SCC1N=NCN1: -32.7 ± 0.5, 16.8 ± 0.5
- C=[N+](C)[O-].CC(=N)C(C)(C)C → CN1CNC(C)(C(C)(C)C)O1: -24.8 ± 0.8, 17.4 ± 0.8
- C=[N+]=[N-].CC=N → CC1N=NCN1: -31.2 ± 0.4, 18.0 ± 0.4
- CC(=N)C#N.O=[O+][O-] → CC(=N)C1=NOOO1: -20.4 ± 0.6, 18.8 ± 0.6
- C#[N+][O-].N=CCOc1ccccc1 → N=CCOC1=CC=C[C@H]2ON=C[C@@H]12: -14.2 ± 0.9, 19.4 ± 1.0
- C=[N+](C)[O-].COC(C)=N → COC1(C)NCN(C)O1: -16.4 ± 0.7, 21.0 ± 0.6
- CC=N.CN=[N+]=[N-] → CC1NN=NN1C: -13.3 ± 0.5, 21.9 ± 0.5
- C#[N+][O-].CC(=N)C#N → CC1(C#N)NC=NO1: -38.8 ± 0.6, 22.2 ± 0.6
- C=[N+](C)[O-].CC(=N)c1cccs1 → CC(=N)[C@]12CN(C)O[C@H]1C=CS2: -8.8 ± 0.9, 23.2 ± 0.8
- CC(=N)c1cccs1.CN=[N+]=[N-] → CC(=N)[C@]12N=NN(C)[C@H]1C=CS2: -6.1 ± 0.8, 27.6 ± 0.8
- CC(=N)OC(F)(F)F.CN=[N+]=[N-] → CN1N=NNC1(C)OC(F)(F)F: -13.4 ± 0.9, 27.7 ± 0.8
- CC=N.CN=[N+]=[N-] → CC1N=NN(C)N1: -7.0 ± 0.5, 28.4 ± 0.5
- CC(=O)NCC=N.[N-]=[N+]=N → CC1(NCC=N)NN=NO1: 22.0 ± 0.7, 38.8 ± 0.7
- CC=N.O=[N+]([O-])O → CC1NON(O)O1: 20.1 ± 0.5, 40.5 ± 0.5